Computed reactions, easiest found (gas phase, no zero-point energy; reactants and products apart; from a machine-learned potential)

# C#CNC(C)CC

| product | barrier (kcal/mol) | reaction energy (kcal/mol) | kind |
|---|---|---|---|
| C/C=C/C.C=C=N | 48.2 ± 0.5 | 4.5 ± 0.5 |  |
| C=C=N.C=CCC | 48.6 ± 0.5 | 7.0 ± 0.5 |  |
| C/C=C\C.C=C=N | 49.0 ± 0.5 | 5.6 ± 0.5 |  |
| C=C=NC(C)CC | 73.7 ± 0.5 | -15.3 ± 0.5 |  |
| C=C1CCC(C)N1 | 78.2 ± 2.1 | -37.0 ± 0.5 |  |
| C#C/N=C/C.CC | 96.0 ± 0.5 | 17.2 ± 0.5 | loss of ethane |
| C#C/N=C\C.CC | 96.5 ± 0.5 | 17.6 ± 0.5 | loss of ethane |

# CNO[C@](O)(NO)[C@H](P)C=O

| product | barrier (kcal/mol) | reaction energy (kcal/mol) | kind |
|---|---|---|---|
| CNO.O=CC(P)C(=O)NO | 39.9 ± 0.8 | 5.2 ± 0.8 |  |
| CNO[C@]1(O)NO[C@H](O)[C@H]1P | 46.3 ± 0.8 | -4.5 ± 0.8 |  |
| C=N.O=CC(P)C(O)(O)NO | 62.4 ± 0.8 | -14.5 ± 0.8 |  |
| CNO/C(=N/O)C(P)C=O.O | 67.2 ± 0.8 | 11.8 ± 0.8 | loss of water |
| CNOC(O)(NO)/C(P)=C/O | 69.2 ± 0.8 | 9.0 ± 0.8 | [1,3] hydrogen shift |
| CNO.N=O.O=CC(P)[C]O | 97.9 ± 0.8 | 102.0 ± 0.8 |  |

# C=C(N)C(=C)Cl

| product | barrier (kcal/mol) | reaction energy (kcal/mol) | kind |
|---|---|---|---|
| NC1=C(Cl)CC1 | 41.1 ± 0.5 | 4.6 ± 0.4 | ring closure (ring of 4) |
| C=C(Cl)C(C)=N | 62.8 ± 0.4 | -4.4 ± 0.4 | [1,3] hydrogen shift |
| C=C1CC1=N.Cl | 63.8 ± 0.4 | 47.2 ± 0.4 | loss of hydrogen chloride |
| CC1(Cl)CC1=N | 68.0 ± 2.0 | 20.1 ± 0.4 |  |
| C#CC(=C)N.Cl | 76.9 ± 0.4 | 31.7 ± 0.4 | loss of hydrogen chloride |
| C=C=N.C=CCl | 105.6 ± 0.4 | 32.6 ± 0.4 |  |

# CC1=CCC(C)S/C1=C(\C)P

| product | barrier (kcal/mol) | reaction energy (kcal/mol) | kind |
|---|---|---|---|
| CC1=CC[C@H](C)S[C@@]12P[C@@H]2C | 44.1 ± 0.8 | -3.6 ± 0.8 |  |
| C/C=C\C=C(\C)C(=S)C(C)P | 65.8 ± 0.8 | 15.3 ± 0.8 |  |
| C.CC1=CCC(C)SC1=C=P | 93.3 ± 2.1 | 21.4 ± 0.8 | loss of methane |

# CCCO[SiH](N)/C=C(\P)S

| product | barrier (kcal/mol) | reaction energy (kcal/mol) | kind |
|---|---|---|---|
| CCCO[SiH](N)CC(P)=S | 52.8 ± 0.7 | -4.0 ± 0.7 | [1,3] hydrogen shift |

# CC1=C2OP12.CPC=C=CO

| product | barrier (kcal/mol) | reaction energy (kcal/mol) | kind |
|---|---|---|---|
| CC1=C2OP12=[PH](C)C=C=CO | -3.0 ± 0.8 | -15.4 ± 0.8 | addition |
| CC1=C2OP12=P(C)=C/C=C/O | 34.0 ± 2.1 | -36.6 ± 2.1 | addition |